Loss of isocyanic acid: 6 computed examples (electronic energies, gas phase; products apart; closed-shell steps only; ±0.7 kcal/mol)

barrier, reaction energy in kcal/mol
CCN(OSC)C(=N)O | CCNOSC.N=C=O | 43 | 7
NC(=O)CC(=O)C(=O)CCCl | C=C(O)C(=O)CCCl.N=C=O | 45 | 19
C/C(N)=C(\N)OC(N)=O | C/C(N)=C(\N)O.N=C=O | 55 | 17
O=C=NC1(Cl)CCCC1 | ClC1=CCCC1.N=C=O | 70 | 18
NC(=O)CC(=O)C(=O)CC(F)(F)F | CC(=O)C(=O)CC(F)(F)F.N=C=O | 81 | 15
COCC(=O)C(=O)CC(N)=O | COCC(=O)C(C)=O.N=C=O | 82 | 15